Easiest reactions found, calculated (electronic energies, gas phase; products apart; closed-shell steps only; machine-learned potential)

COc1ccc(-c2ccccc2)cc1

| product | barrier (eV) | reaction energy (eV) |
|---|---|---|
| c1ccc([C@@H]2C=C[C@]3(C=C2)CO3)cc1 | 4.13 ± 0.03 | 1.65 ± 0.02 |
| C=O.c1ccc(-c2ccccc2)cc1 | 4.70 ± 0.03 | 0.56 ± 0.02 |

CC#Cc1cccc(CN)c1

| product | barrier (eV) | reaction energy (eV) |
|---|---|---|
| C=N.CC#Cc1ccccc1 | 4.59 ± 0.03 | 0.99 ± 0.03 |

CC(=O)c1cccc(CCO)c1

| product | barrier (eV) | reaction energy (eV) |
|---|---|---|
| C=C(O)c1cccc(CCO)c1 | 2.90 ± 0.02 | 0.54 ± 0.02 |
| CC(=O)C1=C[C@H]2CCO[C@@H]2C=C1 | 3.77 ± 0.02 | 1.30 ± 0.02 |
| C=O.CC(=O)c1cccc(C)c1 | 4.00 ± 0.02 | 0.79 ± 0.02 |

CC(C)(C)c1cccc(N)c1

| product | barrier (eV) | reaction energy (eV) |
|---|---|---|
| CC(C)(C)C1=CC(=N)CC=C1 | 3.53 ± 0.03 | 1.12 ± 0.03 |

C#Cc1cccc([SiH3])c1

| product | barrier (eV) | reaction energy (eV) |
|---|---|---|
| C#C[C@H]1C=C[C@@H]2[SiH2]C2=C1 | 4.65 ± 0.03 | 2.59 ± 0.03 |

C#Cc1cccc(CC=C)c1

| product | barrier (eV) | reaction energy (eV) |
|---|---|---|
| C#Cc1cccc(C2CC2)c1 | 2.97 ± 0.02 | 0.21 ± 0.02 |

COC(=O)c1cccc(C(N)=O)c1

| product | barrier (eV) | reaction energy (eV) |
|---|---|---|
| COC(=O)c1cccc(C(=N)O)c1 | 2.01 ± 0.04 | 0.51 ± 0.04 |
| COC(=O)c1ccccc1.N=C=O | 3.55 ± 0.04 | 0.77 ± 0.04 |

O=[N+]([O-])c1cccc(Cl)c1

| product | barrier (eV) | reaction energy (eV) |
|---|---|---|
| O=NOc1cccc(Cl)c1 | 2.80 ± 0.03 | 0.04 ± 0.03 |
| [O-][N+]1=C2C=CC=C(Cl)C2O1 | 2.85 ± 0.03 | 2.39 ± 0.03 |